Computed reactions, easiest found (electronic energies, gas phase; from a machine-learned potential, ±0.7 kcal/mol)

reaction, barrier, reaction energy (kcal/mol)
CC#CC(=C=C=C=N)NC -> CNC1=C=C(C)C(=N)C#C1 | 37 | 23
CC#CC(=C=C=C=N)NC -> CC#C/C(C#CC=N)=N\C | 45 | -14